Lowest calculated barriers found (electronic energies, gas phase; reactants and products apart; closed-shell steps only; from a machine-learned potential, ±3 kJ/mol)

{
 "reactant": "CC1=NCOC(C)(Br)O1",
 "reactions_kj_mol": [
  {
   "product": "CC(=O)OC/N=C(/C)Br",
   "reaction_energy": -13,
   "barrier": 130
  },
  {
   "product": "Br.C=C1OCN=C(C)O1",
   "reaction_energy": 112,
   "barrier": 136,
   "type": "loss of hydrogen bromide"
  },
  {
   "product": "C=NC(C)(Br)OC(C)=O",
   "reaction_energy": 22,
   "barrier": 150
  },
  {
   "product": "CC1=NCOC(CBr)O1",
   "reaction_energy": 28,
   "barrier": 295
  },
  {
   "product": "C=C1NCOC(C)(Br)O1",
   "reaction_energy": 74,
   "barrier": 305,
   "type": "[1,3] hydrogen shift"
  }
 ]
}

{
 "reactant": "C=CONF.CC/C=C(\\N)S",
 "reactions_kj_mol": [
  {
   "product": "CCC(CCONF)C(=N)S",
   "reaction_energy": -125,
   "barrier": 124,
   "type": "addition"
  }
 ]
}

{
 "reactant": "CS[C@@H](C)[C@@](C)(N)C(C)=N",
 "reactions_kj_mol": [
  {
   "product": "C=C(C(C)=N)C(C)SC.N",
   "reaction_energy": 61,
   "barrier": 283,
   "type": "loss of ammonia"
  },
  {
   "product": "CC(=N)C(C)=N.C[CH-][SH+]C",
   "reaction_energy": 309,
   "barrier": 299
  },
  {
   "product": "C[NH2+][C@@](C)(C(C)=N)[C@H](C)[S-]",
   "reaction_energy": 78,
   "barrier": 320,
   "type": "[1,4] shift of a group"
  },
  {
   "product": "C=C(N)[C@](C)(N)[C@H](C)SC",
   "reaction_energy": 24,
   "barrier": 392,
   "type": "[1,3] hydrogen shift"
  },
  {
   "product": "CC(=N)C(C)=N.CCSC",
   "reaction_energy": 62,
   "barrier": 415
  }
 ]
}

{
 "reactant": "NC1=C=CNCO1",
 "reactions_kj_mol": [
  {
   "product": "C#CC(N)=O.C=N",
   "reaction_energy": -19,
   "barrier": 64,
   "type": "retro-[4+2] cycloaddition"
  },
  {
   "product": "N=C1C=CNCO1",
   "reaction_energy": -188,
   "barrier": 99,
   "type": "[1,3] hydrogen shift"
  },
  {
   "product": "C=O.N=CC#CN",
   "reaction_energy": 64,
   "barrier": 124,
   "type": "retro-[4+2] cycloaddition"
  }
 ]
}